Calculated barriers for different R in [R]C(=O)CC(=O)[O-] ([1,3] hydrogen shift) (gas phase, electronic energies; lowest routes found; machine-learned potential, ±0.5 kcal/mol)

R = dimethylamino: CN(C)C(=O)CC(=O)[O-] → CN(C)C(=O)/C=C(\[O-])O

R,barrier / kcal/mol,reaction energy / kcal/mol
trifluoromethyl,38,1
acetoxy,40,3
tert-butyl,42,6
acetyl,44,4
dimethylamino,46,13
amino,48,11